Calculated relative energies of isomers, kcal/mol (electronic energies, gas phase; best shapes found; machine-learned potential, ±0.8 kcal/mol)

isomer,energy
N#CO[C@@]12C[C@@H]1OCC(=O)O2,0.0
N#CO[C@@]12C[C@@H]1OC=C(O)O2,21.2
N#COC1=CC1OCC(=O)O,30.3
N#CO[C@@]1(O)C[C@@H]1OC=C=O,35.4
N#COC1(OC(O)C=O)C=C1,36.8